Calculated relative energies of isomers, eV (electronic energies, gas phase; best shapes found; ±0.03 eV)

C#CC(=O)C1OCC(F)=C1C < CC1=CC(O)=C=C[C@@H]2O[C@]12F < C#CC(=O)/C=C(/C)C1(F)CO1
0.00, 0.39, 0.67